Calculated start, saddle point and product (electronic energies, gas phase; ±0.7 kcal/mol)

N=C=C=C(Cl)C1(O)CCO1 → N=C=C=C(Cl)C(=O)CCO

16
reactant, positions in Å
N -2.926 -2.568 -0.160
C -1.922 -1.961 -0.544
C -0.916 -1.221 -0.798
C 0.144 -0.523 -1.121
Cl 1.156 -0.972 -2.468
C 0.645 0.709 -0.401
O 0.743 1.788 -1.263
C -0.033 1.093 0.910
C 1.339 0.830 1.539
O 1.878 0.405 0.261
H -3.163 -3.392 -0.707
H 1.280 1.521 -2.017
H -0.376 2.121 0.917
H -0.823 0.417 1.220
H 1.383 0.026 2.269
H 1.864 1.709 1.909

16
transition state, 40.4 kcal/mol above the reactant
N -2.930 -2.704 -0.011
C -1.987 -2.050 -0.465
C -1.041 -1.247 -0.765
C -0.038 -0.544 -1.245
Cl 0.807 -1.002 -2.677
C 0.446 0.726 -0.615
O 0.872 1.685 -1.391
C -0.049 1.095 0.791
C 1.372 0.997 1.337
O 1.979 0.507 0.097
H -3.180 -3.526 -0.555
H 1.907 1.421 -0.709
H -0.490 2.086 0.789
H -0.734 0.370 1.218
H 1.499 0.242 2.106
H 1.838 1.928 1.645

16
product, -14.8 kcal/mol relative to the reactant
N -3.371 -2.187 -0.074
C -2.473 -1.577 -0.663
C -1.484 -0.905 -1.100
C -0.483 -0.232 -1.631
Cl -0.271 -0.097 -3.336
C 0.561 0.464 -0.796
O 1.469 1.061 -1.329
C 0.412 0.360 0.701
C 1.507 1.122 1.426
O 2.789 0.587 1.171
H -4.043 -2.651 -0.679
H 2.984 0.779 0.250
H -0.576 0.732 0.980
H 0.434 -0.697 0.976
H 1.348 1.045 2.500
H 1.464 2.180 1.153

Bond lengths, start to saddle to product (Å; atoms in order): C6–O10 1.43, 1.70, 2.98; O7–H12 0.96, 1.27, 2.21; O10–H12 2.61, 1.22, 0.96


NC1CS/C1=N\F → C=CN.N#CSF

12
reactant, positions in Å
N -1.093 -0.440 -1.200
C -0.331 0.388 -0.304
C -0.788 0.313 1.170
S 0.936 0.055 1.767
C 1.107 0.017 0.034
N 2.052 -0.248 -0.771
F 3.205 -0.553 -0.005
H -0.959 -1.418 -0.982
H -0.788 -0.305 -2.155
H -0.360 1.415 -0.664
H -1.409 -0.555 1.366
H -1.254 1.210 1.563

12
transition state, 48.8 kcal/mol above the reactant
N -1.172 -0.472 -1.224
C -0.551 0.385 -0.410
C -0.720 0.248 1.070
S 1.054 0.013 1.570
C 1.396 0.004 -0.089
N 2.222 -0.086 -0.937
F 3.352 -0.321 0.929
H -1.390 -1.392 -0.880
H -1.033 -0.393 -2.217
H -0.357 1.366 -0.821
H -1.326 -0.619 1.322
H -1.154 1.144 1.507

12
product, -15.5 kcal/mol relative to the reactant
N -0.793 0.260 -1.557
C -0.839 0.815 -0.321
C -1.047 0.149 0.843
S 1.468 0.075 1.354
C 1.387 -1.075 0.120
N 1.298 -1.839 -0.753
F 3.045 -0.227 1.741
H -0.677 -0.740 -1.617
H -0.319 0.774 -2.278
H -0.706 1.889 -0.304
H -1.257 -0.912 0.851
H -1.237 0.709 1.744

Changing bonds at start, saddle and product (Å; atoms numbered as listed): C2–C5 1.52, 2.01, 2.95; C3–S4 1.84, 1.86, 2.57; N6–F7 1.42, 2.19, 3.44; S4–F7 2.94, 2.41, 1.65